Lowest calculated barriers found (electronic energies, gas phase; products apart; from a machine-learned potential, ±0.7 kcal/mol)

C#CO/C(C)=C(\C)[SiH]1CC1
1. C=C=C(C)[SiH]1CC1.C=C=O; Ea = 42.0 kcal/mol, ΔE = -6.0 kcal/mol  (loss of ketene)